Computed reactions and their energies (gas phase, electronic energies; relative to separate molecules; products apart, ions in contact; closed-shell steps only; ±0.6 kcal/mol)

product, reaction energy (kcal/mol)

# C[C@H](Br)CN1C[C@H]1Cl
Br.C=CCN1CC1Cl	24.3
CC(Br)C/N=C/CCl	-17.4
Br.C/C=C/N1CC1Cl	20.3
CC(Br)/C=N/CCCl	-18.3
C/C(Cl)=N/CC(C)Br	-26.4
C[C@@H](Cl)/N=C/[C@H](C)Br	-22.1
CC(Br)CN1C=C1.Cl	57.5
CC(Br)C[NH+]1C=C1.[Cl-]	44.5

* * *

# O/C(Cl)=C1/CS1.OC1NNC1=S
O[C@H]1NN=C1S[C@]1([C@@H](O)Cl)CS1	-27.8

* * *

# C/C(F)=N\CCCO
CC1(F)NCCCO1	-14.0